Lowest calculated barriers found (gas phase, electronic energies; products apart; closed-shell steps only)

# N#Cc1cnco1

| product | barrier (kcal/mol) | reaction energy (kcal/mol) |
|---|---|---|
| [C-]#[N+]/C=C(\O)C#N | 69.3 ± 0.5 | 30.6 ± 0.5 |
| N#CC=C=NC=O | 88.2 ± 0.5 | 25.1 ± 0.5 |


# c1ncc(C2CO2)o1

| product | barrier (kcal/mol) | reaction energy (kcal/mol) |
|---|---|---|
| C1#[N+][CH-]O[C@H]1[C@@H]1CO1 | 78.6 ± 0.6 | 66.8 ± 0.6 |
| C1=NCO[C@@]12[C@H]1O[C@H]12 | 100.7 ± 0.7 | 54.5 ± 0.6 |


# Clc1cnco1

| product | barrier (kcal/mol) | reaction energy (kcal/mol) |
|---|---|---|
| C#[N+]/C=C(\[O-])Cl | 42.5 ± 0.4 | 34.3 ± 0.4 |
| ClC1C#[N+][CH-]O1 | 81.6 ± 0.4 | 68.2 ± 0.4 |
| O=CN1C=C1Cl | 87.4 ± 0.4 | 73.8 ± 0.4 |
| O=CN=C=CCl | 88.2 ± 0.4 | 29.6 ± 0.4 |


# C=Cc1cnco1

| product | barrier (kcal/mol) | reaction energy (kcal/mol) |
|---|---|---|
| C1=NC2CC=C2O1 | 61.4 ± 0.5 | 46.1 ± 0.5 |
| [C-]#[N+]/C=C(\O)C=C | 68.7 ± 0.5 | 27.4 ± 0.5 |
| C=CC=C=NC=O | 86.1 ± 0.5 | 29.8 ± 0.5 |
| C1=NC2CC=C1O2 | 86.3 ± 0.5 | 74.0 ± 0.5 |
| C=C=C=C/N=C\O | 88.8 ± 0.5 | 46.2 ± 0.6 |
| C1=CC12C=NCO2 | 104.2 ± 0.6 | 52.7 ± 0.5 |
| O=CN1C=C=CC1 | 105.0 ± 2.1 | 58.3 ± 0.5 |


# OCc1cnco1

| product | barrier (kcal/mol) | reaction energy (kcal/mol) |
|---|---|---|
| [C-]#[N+]/C=C(\O)CO | 67.4 ± 0.5 | 26.9 ± 0.5 |
| C1=NCC2(CO2)O1 | 75.5 ± 0.5 | 21.6 ± 0.5 |
| O=C/N=C\C=C\O | 79.1 ± 0.5 | 11.0 ± 0.5 |
| O=CN=C=CCO | 83.3 ± 0.5 | 27.4 ± 0.5 |
| O/C=C1/C=NCO1 | 85.0 ± 0.5 | 11.5 ± 0.5 |
| C=O.c1cocn1 | 87.1 ± 0.5 | 20.6 ± 0.5 |
| C=C1C=NC(O)O1 | 88.8 ± 0.6 | 5.1 ± 0.5 |


# COC(=O)c1cnco1

| product | barrier (kcal/mol) | reaction energy (kcal/mol) |
|---|---|---|
| COC(=O)c1c[nH+][c-]o1 | 77.0 ± 0.6 | 30.1 ± 0.6 |
| C=O.O=C=C1CN=CO1 | 85.2 ± 0.6 | 62.4 ± 0.6 |
| O=C1OCC12C=NCO2 | 87.5 ± 0.6 | 21.6 ± 0.6 |
| COC(=O)C=C=NC=O | 87.6 ± 0.6 | 23.9 ± 0.7 |
| COC1N=CC(=C=O)O1 | 96.3 ± 0.7 | 45.3 ± 0.6 |